Isomers by computed energy, kJ/mol (gas phase, no zero-point energy; best shapes found)

CC(=O)NC/C(=C/O)C(C)=O  0
CC(=O)NCC(C=O)C(C)=O  0
CC(=O)[C@@H]1CN=C(C)O[C@@H]1O  26 ± 3
CC1=C(C=O)CNC(C)(O)O1  52 ± 3

N#CCC(C=O)CCc1ccccc1  0
N=C1C[C@@H](C=O)CC=C2C=CC=C[C@H]12  122 ± 4
O=C[C@@H]1C=C=N[C@@]2(C=CC=CC2)CC1  258 ± 4

CN(C)C(C=O)Cc1cccs1  0
CN(C)C1=COC2(CC=CS2)C1  57 ± 4
CN(C)/C(=C/[O-])CC1C=CC=[S+]1  190 ± 9
C[NH+](C)C([C-]=O)Cc1cccs1  239 ± 4
CN1C[C@@H]2C=C[C@@H](C[C@@H]1C=O)S2  322 ± 4

CP(C)CC(Cl)CC=O  0
CP(C)CC(C=O)CCl  1 ± 3
CP(C)C/C(=C\O)CCl  14 ± 3